Calculated reactions (electronic energies, gas phase; ±0.6 kcal/mol)

Start: S[C@@]12CPC[C@H]1OC=N2

| product | barrier (kcal/mol) |
|---|---|
| [S-][C@@]12CPC[C@H]1OC=[NH+]2 | 34.2 |